Computed reactions, easiest found (gas phase, electronic energies; products apart)

**CC/C(C)=C(\C)C(C)S**
→ CC[C@H](C)[C@]1(C)S[C@H]1C: reaction energy -5.1 ± 0.6 kcal/mol; Ea = 53.7 ± 0.6 kcal/mol
→ C/C=C(/C)CC.CC=S: reaction energy 22.6 ± 0.6 kcal/mol; Ea = 73.5 ± 0.7 kcal/mol
→ C.C=C(C)C(=C)C(C)S: reaction energy 19.7 ± 0.6 kcal/mol; Ea = 78.5 ± 2.1 kcal/mol  (loss of methane)

**C[B-]12C[S+]1C21BC(F)C1**
→ C=C1BC(F)[B-]2(C)C[S+]12: reaction energy -15.2 ± 0.6 kcal/mol; Ea = 33.4 ± 0.6 kcal/mol
→ BC(F)/C=C1/[S+]2C[B-]12C: reaction energy 5.5 ± 0.6 kcal/mol; Ea = 37.6 ± 0.6 kcal/mol
→ C[BH-]1C=[S+]C12BC(F)C2: reaction energy 33.1 ± 0.6 kcal/mol; Ea = 38.0 ± 0.6 kcal/mol